Isomers, calculated energies in kJ/mol (electronic energies, gas phase; best shapes found)

NN1C=CC(=O)C1 < Nn1ccc(O)c1 < O=C1CC2NN2C1 < N[N+]1=CCC([O-])=C1 < N/N=C/C=C1\CO1 < N=[N+]1CC=C([O-])C1 < NN1C=C=C(O)C1
0, 7 ± 2, 46 ± 2, 98 ± 2, 176 ± 2, 204 ± 9, 227 ± 2

---

CCC(=O)NCS < CSCNC(C)=O < CSC/N=C(/C)O < C=C(O)NCSC
0, 3 ± 2, 56 ± 2, 111 ± 2

---

C=CC1=C(C)C1=C < C=CC(C)=C1C=C1 < C=C=C(C)C1=CC1
0, 30 ± 1, 60 ± 1

---

CC[C@]1(O)CON[C@H]1O < CCC(O)(C=O)CON < CC[C@]1(CON)O[C@@H]1O
0, 23 ± 3, 102 ± 3

---

C/C=C1/CCCNCC1 < C=NCCCC(=C)CC < C=C(CC)CC[N+](=C)[CH2-]
0, 55 ± 3, 204 ± 3

---

CC1=NCON=C1 < C=C1C=NOCN1 < CC1=CNOC=N1 < CC12CN1OC=N2 < CC1=CN2OC2N1 < C=N/C(C)=C\N=O < CC1=NCON[C]1
0, 19 ± 2, 28 ± 2, 41 ± 2, 55 ± 2, 107 ± 2, 149 ± 2